Calculated relative energies of isomers, kJ/mol (gas phase, no zero-point energy; best shapes found; machine-learned potential, ±3 kJ/mol)

isomer,energy
C1=NC2CON(C1)C2,0
CON1C=CN=CC1,61
C=C/N=C\C=N\OC,77

isomer,energy
CC(=N)C(=O)CS,0
COC(=S)C(C)=N,24
CC(=N)C(=S)CO,36
CC(=N)C1(S)CO1,102
C=C(N)C1(S)CO1,114
C[C@@]1(N)S[C@@]12CO2,130
CC1=NC1(S)CO,134

isomer,energy
CCC1(C)NCCC1=O,0
CCC1(C)NCC=C1O,50
C=C(CC)NCCC=O,77
C/C=C(\C)NCCC=O,87
CCC1(C)[NH2+]CC=C1[O-],149
CC[C@@]1(C)N2CC[C@@]21O,171

isomer,energy
CC(C)C1(C)NCC[SiH2]1,0
C=NC(C)([SiH2]C)C(C)C,35
CC(C)C1(C)[NH2+]CC[SiH-]1,170
CC(C)C1(C)[NH2+]C[CH-][SiH2]1,219